Calculated relative energies of isomers, kcal/mol (gas phase, no zero-point energy; best shapes found; ±0.6 kcal/mol)

isomer,energy
C/C=C/C(=S)C(O)S,0.0
C/C=C/C(S)=C(\O)S,2.5
C/C=C/[C@]1(S)S[C@H]1O,4.2
C/C=C/C(=S)C([OH2+])[S-],31.5

isomer,energy
C#CC1(SC)CSC(N)=N1,0.0
C#CC1(SC)CSC(=N)N1,3.3
CSC(=C=CNC#N)CS,14.6
C#CC(CS)(N=C=N)SC,23.9
C#C/C(=N\[C-]=N)[S+](C)SC,55.5

isomer,energy
C=CC(=O)Oc1ccccc1,0.0
CC(=C=O)Oc1ccccc1,27.9
O=C1CC1Oc1ccccc1,43.8

isomer,energy
C=C(C=O)C(=C)C(CC)OC,0.0
C=C(C1=COC1)C(CC)OC,21.6
CC[C@H](OC)C1=C2CO[C@@H]2C1,58.1

isomer,energy
NCC1(Cl)CNCC/C1=C\O,0.0
C=C1COCNCC1(Cl)CN,11.2
C=C(CO)C1(Cl)CNCNC1,16.8
C=NCC(Cl)(CN)C(=C)CO,21.4
C=N[C@H]1[C@@](C)(CO)[C@@]1(Cl)CN,21.8
C=C(CO)C(Cl)(C=N)CNC,24.6

isomer,energy
CNC(=N)C(C)Cl,0.0
CNC(=N)CCCl,1.3
C/N=C(/N)CCCl,4.1
C[NH2+]/C([NH-])=C/CCl,45.6

isomer,energy
CC(C)(C)NC=N,0.0
CC(C)(C)/N=C/N,0.3
CC1(C)CN1CN,26.9

isomer,energy
O=C1C#CC(F)CCC1,0.0
C=CC(F)C#CC(C)=O,1.2
C=CC(F)C#CC(=C)O,11.0
C=CC(F)/C=C1/OC1=C,26.2
C=C1C(=C=C(C)O)C1F,35.5
OC1=C=C2[C@H](F)[C@H]2CC1,37.0

isomer,energy
CO[C@]1(C)C[C@H](C)CO[C@@H]1N,0.0
CO/C(C)=C\C(C)COCN,24.1
CO[C@]1(C)C[C@H](C)[CH-][OH+][C@@H]1N,83.0
C=CC[C@@](C)(OC)[C@@H](N)[OH+][CH2-],104.8

isomer,energy
CC1=CCC(C=O)C(C)(C)C1,0.0
C=C1CCC(C=O)C(C)(C)C1,2.4
CC1(C)C[C@]2(C)C[C@@H]2[C@@H]1C=O,13.2